[1,5] hydrogen shift: 15 computed examples (gas phase, electronic energies; closed-shell steps only; machine-learned potential)

(reaction energy; eV)
- O=[N+]([O-])/C=C\CBr → [O-]/[N+](O)=C/C=C/Br: 0.29 ± 0.02
- CC1=CCC=C1C(C)O → CC1=C(C(C)O)C=CC1: 0.02 ± 0.02
- C/N=C(/O)C(=O)C(C)C → C=N/C(O)=C(\O)C(C)C: 0.66 ± 0.03
- C=CC1=CN[C@H](N)[C@H]1C → C/C=C1\C=N[C@H](N)[C@H]1C: -0.19 ± 0.03
- BrC/C=C\c1ccco1 → BrCC=C=C1C=CCO1: 1.41 ± 0.03
- C=NC1=CC[SiH2]OC1N=O → C/N=C1\C=C[SiH2]OC1N=O: -0.08 ± 0.03
- FC#C/N=C\C(F)Br → FC=C=N/C=C(/F)Br: -0.72 ± 0.02
- C=C(C)C1=C(C)C1Br → CC(C)=C1C(C)=C1Br: 0.64 ± 0.02
- CN/C=C/C(=O)OC → C/N=C\C=C(/O)OC: 1.25 ± 0.02
- CC/C(C)=C(C)\C=N\C → C/C=C(C)/C(C)=C\NC: 0.22 ± 0.03
- C=N/C(Cl)=N\[C@H]1N[C@]1(O)CBr → C/N=C(Cl)\N=C1\NC1(O)CBr: 0.18 ± 0.03
- N=C1C=NCN1F → Nc1cncn1F: -0.21 ± 0.02
- C/C=C1\C(=C\Cl)COC1O → C=CC1=C(CCl)COC1O: -0.07 ± 0.03
- CC/C(=C/N)C(=N)C(N)=O → CC/C(C=N)=C(/N)C(N)=O: -0.05 ± 0.03
- C/C=N\C(=O)C=N → C=C/N=C(\O)C=N: 0.35 ± 0.02